Easiest reactions found, calculated (electronic energies, gas phase; products apart; closed-shell steps only)

reaction, barrier, reaction energy (kcal/mol)
COC(=O)COO -> COC1(O)COO1 | 51.0 ± 0.3 | 23.1 ± 0.3
COC(=O)COO -> COOCC(=O)O | 85.0 ± 0.3 | -0.2 ± 0.3
COCOO -> C=[O+][O-].CO | 46.7 ± 0.2 | 50.6 ± 0.2
O=[N+]([O-])COO -> C=[O+][O-].O=NO | 40.2 ± 0.4 | 47.3 ± 0.4
O=[N+]([O-])COO -> O=NOCOO | 51.6 ± 0.4 | -1.1 ± 0.4
O=[N+]([O-])COO -> [O-]/[N+](O)=C\OO | 64.8 ± 0.4 | 16.7 ± 0.4
OOCCl -> OCOCl | 51.6 ± 0.4 | -19.5 ± 0.3
OOCCl -> O.O=CCl | 66.7 ± 0.3 | -59.4 ± 0.3